Computed reactions, easiest found (gas phase, electronic energies; relative to separate molecules; from a machine-learned potential, ±0.5 kcal/mol)

reaction, barrier, reaction energy (kcal/mol)
O.O=CCC(=O)O>>O=C(O)CC(O)O  31  -15